Computed reactions, easiest found (electronic energies, gas phase; reactants and products apart; machine-learned potential)

Reactions of CC(=O)O.NC1C=CCC1

| product | barrier (kJ/mol) | reaction energy (kJ/mol) | kind |
|---|---|---|---|
| CC(=O)O[C@@H]1CCC[C@H]1N | 140 ± 3 | -71 ± 3 | addition |
| C=C(O)O[C@@H]1CC[C@@H](N)C1 | 188 ± 3 | 41 ± 3 | addition |
| CC(O)(O)C1C=C(N)CC1 | 195 ± 3 | -32 ± 3 | addition |
| C=C(O)O[C@@H]1CCC[C@H]1N | 195 ± 3 | 38 ± 3 | addition |
| CC(O)(O)[C@@H]1C=CC[C@H]1N | 195 ± 3 | -13 ± 3 | addition |
| C[C@@H](O)O[C@@H]1C=C(N)CC1 | 199 ± 3 | 17 ± 3 | addition |

Reactions of CC(C)(CO)C(O)(O)C(N)F

| product | barrier (kJ/mol) | reaction energy (kJ/mol) | kind |
|---|---|---|---|
| CC(C)(CO)C(O)(O)C=N.F | 197 ± 3 | 70 ± 3 | loss of hydrogen fluoride |
| CC(C)(CO)C(=O)C(N)F.O | 229 ± 3 | 57 ± 3 | loss of water |
| CC(C)(CO)/C(O)=C(/N)F.O | 266 ± 3 | 101 ± 3 | loss of water |
| CC(C)(CO)/C(O)=C(\N)F.O | 320 ± 3 | 113 ± 3 | loss of water |

Reactions of Br.C1=CC(c2ccco2)CC1

| product | barrier (kJ/mol) | reaction energy (kJ/mol) | kind |
|---|---|---|---|
| Br[C@@]1([C@@H]2C=CCC2)C=CCO1 | 74 ± 3 | -16 ± 3 | addition |
| Br[C@@H]1C=C[C@@H]([C@@H]2C=CCC2)O1 | 96 ± 3 | -13 ± 3 | addition |
| Br[C@@]1([C@H]2C=CCC2)CC=CO1 | 100 ± 3 | -19 ± 3 | addition |
| Br[C@@]1([C@@H]2C=CCC2)CC=CO1 | 102 ± 3 | -20 ± 3 | addition |
| Br[C@@H]1C=CO[C@H]1[C@H]1C=CCC1 | 113 ± 3 | -14 ± 3 | addition |
| Br[C@@H]1CC[C@H](c2ccco2)C1 | 124 ± 3 | -83 ± 3 | addition |
| Br[C@@H]1CCC[C@@H]1c1ccco1 | 128 ± 3 | -85 ± 3 | addition |
| Br[C@@H]1CCC[C@H]1c1ccco1 | 149 ± 3 | -84 ± 3 | addition |

Reactions of C[C@@H]1C=C[C@@]2(O/C2=C/S)[C@@H]1N

| product | barrier (kJ/mol) | reaction energy (kJ/mol) | kind |
|---|---|---|---|
| C[C@@H]1C=C/C(=C(/[O-])C=[SH+])[C@@H]1N | 71 ± 9 | -13 ± 9 | ring opening |

Reactions of C=C(N(C)C)C(C)(C)O

| product | barrier (kJ/mol) | reaction energy (kJ/mol) | kind |
|---|---|---|---|
| CN(C)C1(C)OC1(C)C | 189 ± 3 | 26 ± 3 |  |
| C=C(C)C(=C)N(C)C.O | 289 ± 3 | 47 ± 3 | loss of water |
| C=C(NC)C(C)(C)OC | 327 ± 3 | 1 ± 3 |  |
| C.C=C(C(C)=O)N(C)C | 368 ± 3 | 28 ± 3 | loss of methane |

Reactions of CCC#CC1(C)CCN1

| product | barrier (kJ/mol) | reaction energy (kJ/mol) | kind |
|---|---|---|---|
| C=C.CCC#CC(C)=N | 218 ± 9 | 40 ± 3 | retro-[2+2] cycloaddition |
| C=C(C)C#CCC.C=N | 261 ± 9 | 55 ± 3 | retro-[2+2] cycloaddition |
| C=C(C#CCC)CCN | 285 ± 3 | -30 ± 3 |  |
| C#CCC.CC1=NCC1 | 300 ± 3 | 80 ± 3 |  |